[1,3] hydrogen shift, calculated (electronic energies, gas phase; closed-shell steps only; machine-learned potential, ±0.6 kcal/mol)

(barrier, reaction energy; kcal/mol)
NC1=C2CCOC2CC1 → N=C1CC[C@H]2OCC[C@@H]12: 66.3, -7.2
CC1SCN/C1=C/F → CC1SCN=C1CF: 59.5, -10.9
CC(=O)[SiH](C)[SiH3] → C/C(O)=[Si](\C)[SiH3]: 57.9, 25.4
OC1=CC(=S)C[SiH2]C1 → OC1=C=C(S)C[SiH2]C1: 64.9, 36.6
C/C=C1/CC(=S)NC1=O → C/C=C1/CC(=S)N=C1O: 53.8, 17.9
CCC1=C(N)NCO1 → CCC1OCNC1=N: 68.9, -10.6
CC(/C(N)=C/O)=C(/N)O → CC(C(=N)O)/C(N)=C/O: 65.7, -8.6
C=C(S)OCCCC → CCCCOC(C)=S: 45.9, -16.9
CS[C@H](O)[C@@H](C)NCF → CS[C-](O)C(C)[NH2+]CF: 74.8, 73.7
CC(=O)C[C@H]1CC[C@H]1F → C/C(O)=C/[C@H]1CC[C@H]1F: 71.3, 10.9
NC(=O)SC1CC1 → N=C(O)SC1CC1: 48.1, 15.3
C[NH+]1[BH2-]C(=O)C1 → C[NH+]1[BH2-]C(O)=C1: 73.9, 7.7
N/C=C/C=C/O → N/C=C/CC=O: 62.2, -4.4
CC1=C(N)CC(N)=C1 → CC1C=C(N)CC1=N: 75.5, -2.1
N#Cc1[nH]c(=N)oc1Cl → N#Cc1nc(N)oc1Cl: 51.3, -11.8